Loss of ketene, calculated barrier (electronic energies, gas phase; closed-shell steps only)

barrier in kcal/mol
C=C(O)ONC(C)=O>>C/C(O)=[NH+]/[O-].C=C=O  25.7 ± 0.6
C#COC(=C)C=C>>C#CC=C.C=C=O  45.8 ± 0.3
C#COC(=C)C=C>>C=C=C=C.C=C=O  55.4 ± 0.3
C=COC(=O)C#CCl>>C=C=O.O=C=C=CCl  56.5 ± 0.6
CCC/C(F)=C/SC(C)=O>>C=C=O.CCCC(F)C=S  68.3 ± 0.7
CCC/C(F)=C/SC(C)=O>>C=C=O.CCC/C(F)=C/S  69.0 ± 0.7
CC(=O)CCBr>>C=C=O.CCBr  90.0 ± 0.4
COC(=O)CBr>>C=C=O.COBr  100.2 ± 2.0